Loss of acetaldehyde, calculated reaction energy (gas phase, electronic energies; products apart; closed-shell steps only; machine-learned potential, ±0.5 kcal/mol)

(reaction energy; kcal/mol)
CC/C=C(/F)SC(C)=O | C/C=C/C(F)=S.CC=O | 19
C=C[C@@](C)(OCC)[C@H](C)O | C=CC(C)OCC.CC=O | 15
CC[C@@H](CO[C@H](C)O)OOC | CC=O.CCC(CO)OOC | 14
SPCC1CO1 | C=PS.CC=O | -2
FOC1OCCO1 | CC=O.O=COF | 4
C=C(C)CPOC(C)=O | C=C(C)CP=O.CC=O | 30
CC(=O)CP | C=P.CC=O | 31
CC/C=C(/F)SC(C)=O | C/C=C\C(F)=S.CC=O | 22
CC(O)/C(O)=C(\F)CCF | CC=O.O/C=C(/F)CCF | 19
C=C[C@@](C)(OCC)[C@H](C)O | C/C=C(\C)OCC.CC=O | 10